[R]COS(C)(=O)=O: computed barriers for 9 substituents R (gas phase, electronic energies; products apart; closed-shell steps only; lowest routes found; from a machine-learned potential, ±2 kJ/mol)

R = bromo: CS(=O)(=O)OCBr → C[SH](=O)=O.O=CBr

| R | barrier (kJ/mol) | reaction energy (kJ/mol) |
|---|---|---|
| amino | 350 | +57 |
| methoxy | 364 | +39 |
| bromo | 365 | +75 |
| methylthio | 366 | +74 |
| phenoxy | 370 | +67 |
| trifluoromethoxy | 376 | +68 |
| ethyl | 407 | +113 |
| methyl | 410 | +114 |
| 2-oxopropyl | 420 | +127 |